Computed activation energies (gas phase, electronic energies; relative to separate molecules; closed-shell steps only)

CO[C@@]1(C=C=S)CC[C@H]1C

| product | barrier (kcal/mol) |
|---|---|
| COC1=CC(=S)C(C)CC1 | 47.9 ± 0.7 |
| C[C@@H]1CC[C@@]12C=C(S)CO2 | 51.4 ± 0.7 |
| C#CS.COC1=CCC1C | 52.4 ± 0.7 |
| CCC(C)C(=C=C=S)OC | 82.1 ± 0.8 |

O[C@@]12C[C@@H]1/C2=C(\Cl)C#CCl

| product | barrier (kcal/mol) |
|---|---|
| O=C1CC=C1C(Cl)C#CCl | 25.4 ± 0.7 |
| C=C(O)C=C=C(Cl)C#CCl | 36.9 ± 0.7 |
| OC1C=C/C1=C(\Cl)C#CCl | 47.2 ± 2.1 |

C=c1onc/c1=C\C.NOCCCO

| product | barrier (kcal/mol) |
|---|---|
| CCc1cnoc1CNOCCCO | 29.2 ± 2.2 |

FC(F)=C1CCOC1

| product | barrier (kcal/mol) |
|---|---|
| C=C1CCOC1(F)F | 72.9 ± 0.7 |
| C=C(CC=O)C(F)F | 74.1 ± 2.1 |
| C=CC(CO)=C(F)F | 82.9 ± 0.6 |
| FC(F)C1=CCOC1 | 109.0 ± 2.1 |